Lowest calculated barriers found (gas phase, no zero-point energy; reactants and products apart; machine-learned potential)

reactant: C#C/C(=C\NO)C(C)(C)S
product: C=C=C(/C=N/O)C(C)(C)S
reaction energy: -12.1 ± 0.7 kcal/mol
barrier: 39.0 ± 0.7 kcal/mol

reactant: C#C/C(=C\NO)C(C)(C)S
product: C=C1SC(C)(C)/C1=C/NO
reaction energy: -17.8 ± 0.7 kcal/mol
barrier: 48.0 ± 2.1 kcal/mol

reactant: C#C/C(=C\NO)C(C)(C)S
product: C=C(C)S.C=C=C=CNO
reaction energy: +35.4 ± 0.7 kcal/mol
barrier: 69.8 ± 0.8 kcal/mol

reactant: C#C/C(=C\NO)C(C)(C)S
product: C=C=C(C1NO1)C(C)(C)S
reaction energy: +8.0 ± 0.7 kcal/mol
barrier: 71.2 ± 0.7 kcal/mol

* * *

reactant: C/C(=C/N)CP.Clc1ncno1
product: C[C@](C=N)(CP)[C@]1(Cl)NC=NO1
reaction energy: -10.3 ± 0.9 kcal/mol
barrier: 36.6 ± 0.9 kcal/mol

reactant: C/C(=C/N)CP.Clc1ncno1
product: C[C@](C=N)(CP)[C@@]1(Cl)NC=NO1
reaction energy: -7.0 ± 0.9 kcal/mol
barrier: 41.4 ± 0.9 kcal/mol

reactant: C/C(=C/N)CP.Clc1ncno1
product: C=C(CP)[C@H](N)N1C=NO[C@H]1Cl
reaction energy: +0.7 ± 0.9 kcal/mol
barrier: 42.2 ± 0.9 kcal/mol

reactant: C/C(=C/N)CP.Clc1ncno1
product: C/C(=C/P)[C@H](N)[C@]1(Cl)NC=NO1
reaction energy: -6.1 ± 0.9 kcal/mol
barrier: 43.9 ± 1.0 kcal/mol

reactant: C/C(=C/N)CP.Clc1ncno1
product: C=C(CP)[C@H](N)[C@H]1N=C(Cl)ON1
reaction energy: +5.8 ± 0.8 kcal/mol
barrier: 44.2 ± 0.9 kcal/mol

reactant: C/C(=C/N)CP.Clc1ncno1
product: C/C(=C\P)[C@H](N)[C@H]1N=C(Cl)ON1
reaction energy: +4.8 ± 0.8 kcal/mol
barrier: 44.8 ± 0.8 kcal/mol

reactant: C/C(=C/N)CP.Clc1ncno1
product: C/C(=C/N/C(Cl)=N\C=N/O)CP
reaction energy: +4.1 ± 0.8 kcal/mol
barrier: 52.0 ± 0.9 kcal/mol

reactant: C/C(=C/N)CP.Clc1ncno1
product: C[C@](C=N)(CP)N1C=NO[C@H]1Cl
reaction energy: -0.2 ± 0.9 kcal/mol
barrier: 53.3 ± 0.8 kcal/mol